Calculated reactions, lowest barriers found (electronic energies, gas phase; products apart)

{
  "reactant": "ClC1=C[SiH]2CN2NS1",
  "reactions_kcal_mol": [
    {
      "product": "ClC1=C[SiH]2NN2CS1",
      "barrier": 24.6,
      "reaction_energy": -26.9,
      "error": 0.6
    },
    {
      "product": "ClC1=[S+]NNC[Si-]=C1",
      "barrier": 33.2,
      "reaction_energy": 21.7,
      "error": 0.6
    },
    {
      "product": "N=NC[SiH]1C=C(Cl)S1",
      "barrier": 38.4,
      "reaction_energy": -31.5,
      "error": 0.6
    },
    {
      "product": "N#[N+]C[SiH-]CC(=S)Cl",
      "barrier": 53.6,
      "reaction_energy": 8.0,
      "error": 0.6
    }
  ]
}

{
  "reactant": "CNCS/C(OC)=C(\\C)O",
  "reactions_kcal_mol": [
    {
      "product": "C=NC.COC(=S)C(C)O",
      "barrier": 34.9,
      "reaction_energy": 10.0,
      "error": 0.7
    },
    {
      "product": "C=NC.CO/C(S)=C(/C)O",
      "barrier": 49.7,
      "reaction_energy": 22.3,
      "error": 0.7
    },
    {
      "product": "CNCC(C)(O)C(=S)OC",
      "barrier": 53.3,
      "reaction_energy": -11.7,
      "error": 0.7,
      "type": "[1,3] shift of a group"
    }
  ]
}

{
  "reactant": "C[SiH2]C(=O)Br",
  "reactions_kcal_mol": [
    {
      "product": "C[SiH2]Br.[C-]#[O+]",
      "barrier": 14.5,
      "reaction_energy": -21.4,
      "error": 0.4,
      "type": "loss of carbon monoxide"
    },
    {
      "product": "Br.C[SiH]=C=O",
      "barrier": 40.4,
      "reaction_energy": 38.4,
      "error": 0.4,
      "type": "loss of hydrogen bromide"
    },
    {
      "product": "C/[SiH]=C(/O)Br",
      "barrier": 74.1,
      "reaction_energy": 42.2,
      "error": 0.4,
      "type": "[1,3] hydrogen shift"
    }
  ]
}